Addition: 25 computed examples (gas phase, electronic energies; relative to separate molecules; closed-shell steps only; from a machine-learned potential)

reaction energy, barrier in kcal/mol
- CC(C)(C)C#N.O=CO → CC(C)(C)C(=N)OC=O: 0.2 ± 0.6, 21.6 ± 0.6
- CCC#N.Cl → CCC(=N)Cl: -3.6 ± 0.4, 34.8 ± 0.3
- CBC.N#Cc1ccco1 → CB(C)C1C=COC1=C=N: 15.8 ± 0.7, 56.0 ± 0.7
- N#CC(N)=O.NO → N#CC(N)(O)ON: -1.0 ± 0.5, 37.0 ± 0.5
- CC#N.c1cc[nH]c1 → C=C=NC1C=CNC1: 33.6 ± 0.6, 56.4 ± 0.6
- C=[N+](C)[O-].CCC#N → CC(C#N)ON(C)C: -11.3 ± 0.6, 39.1 ± 2.1
- N#CF.P → N=C(F)P: -33.0 ± 0.3, 40.0 ± 0.3
- N#Cc1ccco1.c1ccoc1 → N#Cc1occc1C1C=CCO1: -4.6 ± 0.8, 53.5 ± 0.8
- N#CC1CC1.P → N=C(P)C1CC1: -6.3 ± 0.4, 51.0 ± 0.4
- N#CCC(=O)O.c1ccoc1 → N#CCC(=O)OC1CC=CO1: -1.9 ± 0.8, 34.3 ± 0.8
- C=CC(=C)C.COC#N → C=CC(=C)C/N=C/OC: -17.2 ± 0.6, 45.2 ± 0.6
- N#CCl.O → N=C(O)Cl: -19.4 ± 0.3, 53.0 ± 0.3
- BO.N#CCCl → BOC(=N)CCl: -6.4 ± 0.4, 51.8 ± 0.4
- C=CC(=C)OC.N#CC(N)=O → C=C(OC)C(C)NC(=O)C#N: -20.8 ± 0.8, 55.4 ± 0.8
- C[Si](C)(C)C#N.[SiH4] → C[Si](C)(C)C(=N)[SiH3]: 5.2 ± 0.5, 68.3 ± 0.7
- FCC1=CCN1.NC1CC=NC1 → FC[C@@]1(N[C@H]2CC=NC2)CCN1: -25.8 ± 0.8, 48.3 ± 0.8
- CCSCN=O.CSN=C(F)F → CSNC(F)(F)C(C)SCN=O: -22.1 ± 0.8, 84.2 ± 0.9
- N#CC(F)F.c1ccncc1 → FC(F)=C=NC1C=CC=NC1: 49.8 ± 0.8, 70.0 ± 0.8
- CP(C)C#N.c1ccoc1 → CP(C)C(=N)c1ccco1: -6.8 ± 0.7, 91.1 ± 0.7
- C#N.N#Cc1ccc(C(F)(F)F)cc1 → N#CC1=CC(C=N)C(C(F)(F)F)=C=C1: 68.8 ± 1.0, 101.8 ± 1.1
- C=CC=C.N#Cc1ccccc1 → C=C=CCC1C=CC(C#N)=CC1: 23.9 ± 0.8, 62.3 ± 0.9
- N#COc1ccccc1.NN → N#COC1=CC=CCC1NN: 13.1 ± 0.8, 61.4 ± 0.8
- N#CC(N)=O.Nc1ccccc1 → N#C[C@@](N)(O)[C@H]1C=CC=CC1=N: 24.5 ± 0.9, 37.5 ± 0.8
- COc1ccc(C#N)cc1.[SiH4] → COc1ccc(/C=N/[SiH3])cc1: -22.6 ± 0.8, 50.9 ± 0.8
- Br.CS(=O)C#N → CS(=O)C(=N)Br: -15.0 ± 0.5, 37.6 ± 0.4